Loss of methanol, calculated (electronic energies, gas phase; closed-shell steps only; ±0.6 kcal/mol)

barrier in kcal/mol
CO[SiH2]SC → C1[SiH2]S1.CO: 69.9
COCC1=CCCC(S)C1 → C=C1C=CCC(S)C1.CO: 88.0
CO[C@@H](C)[C@H](N)S → CO.C[C@@H]1S[C@H]1N: 57.5
COC[SiH2]OC → CO.COC=[SiH2]: 76.2
COCCO[SiH2]B(O)O → C=CO[SiH2]B(O)O.CO: 82.6
C=N[C@@H](C)C[C@@H](O)OC → C=NC(C)/C=C/O.CO: 74.3
COC1CN=CCP1 → C1=NCC=PC1.CO: 51.3
CCN(COC)OC → C/C=N/COC.CO: 61.1
CO[SiH2]C(=O)OC → CO.CO[SiH]=C=O: 70.9
COCCO[SiH2]C(C)C → C=CO[SiH2]C(C)C.CO: 75.7
CCSC(C)(N)COC → CC1(N)CCCS1.CO: 103.0
COCCO[SiH2]S(C)(=O)=O → C=CO[SiH2]S(C)(=O)=O.CO: 76.5